Loss of hydrogen cyanide, calculated barrier and reaction energy (gas phase, electronic energies; products apart; closed-shell steps only; ±3 kJ/mol)

barrier, reaction energy in kJ/mol
C=N[Si@H](C)[C@H](O)CBr → C#N.C[SiH2]C(O)CBr: 328, 106
COC(CO)CC=N → C#N.COC(C)CO: 433, 29
C=CC(C=N)C(=C)O → C#N.C=C/C=C(\C)O: 173, 13
C=CC(=C)C(N=C)[SiH2]S → C#N.C=C/C(C)=C\[SiH2]S: 186, -5
C/C=C\C(C#N)O/C=C/C=O → C#N.C=C/C=C/O/C=C/C=O: 244, 81